Isomers, calculated energies in kcal/mol (electronic energies, gas phase; best shapes found; ±0.6 kcal/mol)

isomer,energy
CN1CCSC1(C)C,0.0
C=CN(C)C(C)(C)S,15.3
C/C=[N+](\C)C(C)(C)[S-],31.3
C/C=[N+](/C)C(C)(C)[S-],35.2
C=C[NH+](C)C(C)(C)[S-],38.4

isomer,energy
C=C/C(=[NH+]/[O-])ONC(N)=O,0.0
C=CC1(NO)ONC(=N)O1,9.2
C=C/C(=N/O)OC(=N)NO,9.8
C[C@H]1N(O)[C@]12ONC(=N)O2,25.5
C=C=C(NO)ONC(=N)O,38.3

isomer,energy
COC(Br)C(C)=N,0.0
C=C(N)C(Br)OC,4.1
CO[C@]1(N)C[C@H]1Br,16.6
CO[C@H]1C[C@]1(N)Br,18.6

isomer,energy
C[C@H]1COB(S)[C@@H]1C,0.0
C=C(C)C(C)B(O)S,4.7
C=CC(C)COBS,26.6
CC1C=[O+][BH-](S)C1C,40.9

isomer,energy
CC(C)(N)CC(=O)CO,0.0
CC(C)(N)CC(O)C=O,3.0
CC(C)(N)C/C(O)=C\O,9.0

isomer,energy
C[C@]1(F)CN=C[C@@]1(Br)CN,0.0
C[C@]1(F)CN[C@H]2NC[C@]21Br,15.7
[C-]#[N+]C[C@](C)(F)[C@H](Br)CN,17.7